Calculated start, saddle point and product (gas phase, electronic energies; machine-learned potential, ±3 kJ/mol)

C/C(=C/CN)c1ccco1 → C/C(=C1/CC=CO1)C1CN1

Start (Å)
C 1.4 -0.7 0.6
C 0.5 0.2 0.9
C 0.6 0.9 2.2
C 1.5 -1.4 -0.8
N 0.7 -2.7 -0.8
C -0.5 0.7 0.0
C -1.2 0.2 -1.1
C -2.2 1.1 -1.5
C -2.1 2.1 -0.6
O -1.1 1.9 0.3
H 2.2 -1.0 1.3
H -0.3 0.8 2.8
H 0.7 2.0 2.1
H 1.4 0.5 2.8
H 1.2 -0.8 -1.6
H 2.5 -1.7 -1.0
H 1.2 -3.4 -0.3
H -0.2 -2.5 -0.4
H -1.0 -0.8 -1.5
H -2.9 1.0 -2.3
H -2.6 3.1 -0.5

Saddle point (Å), 277 kJ/mol above the start
C 1.5 -0.8 0.5
C 0.7 0.4 0.8
C 0.9 1.0 2.1
C 1.5 -1.6 -0.8
N 0.3 -2.4 -0.7
C -0.3 0.8 -0.0
C -0.9 0.0 -1.2
C -2.2 0.7 -1.3
C -2.3 1.6 -0.3
O -1.2 1.7 0.4
H 2.1 -1.1 1.3
H -0.0 1.0 2.7
H 1.1 2.1 2.0
H 1.7 0.6 2.7
H 1.5 -1.0 -1.7
H 2.4 -2.2 -0.8
H 0.3 -2.9 0.2
H -0.8 -1.1 -0.8
H -0.3 0.0 -2.1
H -3.0 0.5 -2.0
H -3.1 2.3 -0.1

Product (Å), +116 kJ/mol from the start
C 1.4 -0.9 0.3
C 0.5 0.2 0.7
C 1.1 1.2 1.6
C 2.5 -0.7 -0.7
N 1.3 -1.5 -1.1
C -0.8 0.3 0.2
C -1.6 -0.6 -0.7
C -2.9 0.2 -0.8
C -2.8 1.3 -0.1
O -1.6 1.4 0.6
H 1.6 -1.6 1.1
H 0.3 1.9 1.9
H 1.9 1.7 1.2
H 1.4 0.7 2.6
H 2.6 0.2 -1.1
H 3.4 -1.3 -0.5
H 1.4 -2.5 -1.0
H -1.7 -1.6 -0.3
H -1.1 -0.7 -1.7
H -3.7 -0.1 -1.4
H -3.5 2.0 0.2

Bond lengths, start to saddle to product (Å; atoms in order): N5-H18 1.01, 1.69, 3.00; C1-N5 2.50, 2.32, 1.47; C7-H18 2.92, 1.18, 1.09